Calculated reactions, lowest barriers found (gas phase, no zero-point energy; products apart; closed-shell steps only; machine-learned potential)

reactant: CO[C@@H](C)[C@@H](C)OC=O
product: C=CC(C)OC.O=CO
barrier: 225 ± 2 kJ/mol
reaction energy: +75 ± 2 kJ/mol

reactant: CO[C@@H](C)[C@@H](C)OC=O
product: C/C=C(/C)OC.O=CO
barrier: 226 ± 2 kJ/mol
reaction energy: +62 ± 2 kJ/mol

reactant: CO[C@@H](C)[C@@H](C)OC=O
product: CO[C@@H](C)[C@@H](C)O.[C-]#[O+]
barrier: 287 ± 2 kJ/mol
reaction energy: +46 ± 2 kJ/mol

reactant: CO[C@@H](C)[C@@H](C)OC=O
product: C=CC(C)OC=O.CO
barrier: 296 ± 2 kJ/mol
reaction energy: +82 ± 2 kJ/mol

reactant: CO[C@@H](C)[C@@H](C)OC=O
product: C/C=C(/C)OC=O.CO
barrier: 313 ± 2 kJ/mol
reaction energy: +73 ± 2 kJ/mol

reactant: N#CP1CCNO1
product: N#CP([O-])CC=[NH2+]
barrier: 204 ± 2 kJ/mol
reaction energy: -106 ± 2 kJ/mol

reactant: N#CP1CCNO1
product: N#CP(O)CC=N
barrier: 247 ± 9 kJ/mol
reaction energy: -120 ± 2 kJ/mol

reactant: N#CP1CCNO1
product: N=C=PCCN=O
barrier: 280 ± 2 kJ/mol
reaction energy: +216 ± 2 kJ/mol

reactant: N#CP1CCNO1
product: N=C1N2CCP1O2
barrier: 364 ± 2 kJ/mol
reaction energy: +104 ± 2 kJ/mol

reactant: N#CP1CCNO1
product: C=NOP(C)C#N
barrier: 441 ± 2 kJ/mol
reaction energy: +30 ± 2 kJ/mol